Isomers by computed energy, kcal/mol (gas phase, no zero-point energy; best shapes found)

| isomer | energy |
|---|---|
| O=C(F)/C=C(/CF)C(=O)[O-] | 0.0 |
| O=C1C=C(CF)C([O-])(F)O1 | 1.2 ± 0.7 |
| O=C1OC([O-])=CC1(F)CF | 4.2 ± 0.7 |

| isomer | energy |
|---|---|
| C=C1CCC(S)=C(C)/C1=C\F | 0.0 |
| C=C1CC=C(S)C(C)=C1CF | 1.8 ± 0.8 |
| CC1=C(S)CCC2=C1C(F)C2 | 8.9 ± 0.8 |
| C=C1CC[C@]2(S)C(C)=C1[C@H]2F | 51.8 ± 0.8 |

| isomer | energy |
|---|---|
| CC/C(CCl)=C(\C)C=O | 0.0 |
| C/C=C(\CC)C(Cl)C=O | 4.1 ± 0.6 |
| C/C=C(/CC)C(Cl)C=O | 5.0 ± 0.6 |
| CCC(=C\Cl)/C(C)=C/O | 6.5 ± 0.6 |
| CCC1=C(C)[C@H](O)[C@H]1Cl | 10.5 ± 0.6 |
| CC[C@@H]1[C@H](Cl)[C@H]2O[C@@]12C | 26.3 ± 0.6 |

| isomer | energy |
|---|---|
| N/N=C1/C=C=NCO1 | 0.0 |
| N=NC1=C[C]NCO1 | 3.6 ± 0.6 |
| C=[N+]=C=C/C([O-])=N/N | 4.9 ± 2.1 |